Isomers by computed energy, kcal/mol (gas phase, no zero-point energy; best shapes found; machine-learned potential)

C/C=C(/C=O)C(Br)C=O < C[C@@H]1OC=C(Br)[C@H]1C=O < CC/C(C=O)=C(/Br)C=O < C=C[C@H](C=O)[C@H](Br)C=O
0.0, 3.0 ± 0.6, 3.5 ± 0.6, 7.6 ± 0.6

C[C@@H]1[BH2-][NH+]=C2NCCO[C@H]21 < C[C@@H]1[BH2-][NH2+]C2=NCCO[C@H]21 < C=C/N=C1/[NH2+][BH2-][C@@H](C)[C@@H]1O < CC[BH2-][NH2+]C1=COCC=N1
0.0, 10.6 ± 0.7, 20.5 ± 0.7, 31.8 ± 0.7

O=C1CCCSCN1 < CCC1SCN=C1O < O[C@@]12CC[C@@H]1SCN2 < C=N[C@]1(O)CC[C@@H]1S < OC1(NCS)C=CC1
0.0, 7.3 ± 0.6, 25.2 ± 0.6, 40.2 ± 0.6, 52.0 ± 0.6

CC(=O)CC(C)Br < CCC(=O)C(C)Br < C/C(Br)=C/C(C)O < C=C[C@H](O)[C@@H](C)Br < C[C@@H](Br)[C@H]1O[C@@H]1C
0.0, 2.1 ± 0.5, 15.7 ± 0.5, 17.2 ± 0.5, 24.3 ± 0.5

CC1P/C1=C/C#N < CC(P)C#CC#N < CC1=C(C=C=N)P1
0.0, 8.8 ± 0.5, 26.7 ± 0.5

CCCC(C=O)OC < CCC/C(=C/O)OC < CC/C(=C\O)COC < C/C=C\C(CO)OC < CC[C@@H]1[C@@H](O)[C@@H]1OC
0.0, 4.1 ± 0.3, 7.3 ± 0.3, 9.3 ± 0.3, 18.4 ± 0.3

COC(O)(OP)C(=O)S < COC(O)(OP)C(O)=S < CO[C@@]1(O)OP[C@]1(O)S
0.0, 3.5 ± 0.6, 8.2 ± 0.6

CC#CC(O)(F)F < CC(O)=C=C(F)F < CC(F)=C=C(O)F < C/C=C1/OC1(F)F
0.0, 12.9 ± 0.5, 13.4 ± 0.5, 14.8 ± 0.5

OC(NC=S)S/C=N/S < C1N[C@H]2OSN[C@@H](S1)S2 < OS/N=C/SCNC=S < OC1NCS/C=N/SS1 < O=CNCSC(S)N=S < O[C@@H]1NCS[C@H](N=S)S1
0.0, 4.2 ± 2.1, 6.7 ± 2.1, 8.7 ± 2.1, 13.4 ± 2.1, 17.8 ± 2.1

C=C([S-])C(C)C(=O)OC < C=C(/C=C(\[O-])OC)SC < C=C(/C=C(\[O-])OC)[SH+][CH2-]
0.0, 18.2 ± 0.6, 68.9 ± 0.6